Calculated reactions (electronic energies, gas phase; relative to the pair in contact)

product, barrier (kJ/mol)

C=[NH2+].NCCl
C=N.[NH3+]CCl	4 ± 1

C=C[O-].O=C/C=C/c1cccs1
C=COC(/C=C\[O-])c1cccs1	20 ± 4
C=COC1C=CS/C1=C/C=C\[O-]	49 ± 4

O=C/C=C\CC(=O)O.O=[N+]=O
O=CC(/C=C/C(=O)O)O[NH+]=O	111 ± 3